Substitution at carbon, calculated barrier and reaction energy (electronic energies, gas phase; relative to the pair in contact; products in contact; closed-shell steps only; ±0.9 kcal/mol)

(barrier, reaction energy; kcal/mol)
CC#N.CS(=O)(=O)CN=C=[N-] → CN=C=NCS(C)(=O)=O.[C-]#N: 56.7, +39.6
C=[N+]([O-])[O-].N#CCCN=C=S → C=[N+]([O-])OCCN=C=S.[C-]#N: 52.3, +30.1
C=[N+]([O-])[O-].N#CCc1ccncc1 → [C-]#N.[CH2-][N+](=O)OCc1ccncc1: 52.0, +32.0
C=[N+]([O-])[O-].COP(=O)(OC)OCCC#N → O=N[O-].[CH2-][O+](C)P(=O)(OC)OCCC#N: 77.8, +65.6